Lowest calculated barriers found (electronic energies, gas phase; reactants and products apart; machine-learned potential, ±0.04 eV)

Start: O=C(Cc1ccc(Cl)cc1)CC(O)C(F)F

| product | barrier (eV) | reaction energy (eV) | kind |
|---|---|---|---|
| C=C(O)Cc1ccc(Cl)cc1.O=CC(F)F | 1.97 | 1.42 |  |

---

Start: NC1C(=S)C2=C1OCCC2

| product | barrier (eV) | reaction energy (eV) | kind |
|---|---|---|---|
| N/C=C1\OCCCC1=C=S | 0.98 | 0.15 | ring opening |
| C=C.C=C1C(=O)C(N)C1=S | 2.38 | 1.50 | retro-[4+2] cycloaddition |
| C=CC[C@H]1C(=O)[C@@H](N)C1=S | 2.97 | 0.48 |  |
| C=CCC1=C(O)C(N)C1=S | 3.09 | 0.36 |  |
| NC1=C(S)C2=C1OCCC2 | 3.43 | 1.78 | [1,3] hydrogen shift |

---

Start: CC(=O)/N=C/S.O=c1o[nH]nc1Cl

| product | barrier (eV) | reaction energy (eV) | kind |
|---|---|---|---|
| C/C(O)=N/C(S)n1nc(Cl)c(=O)o1 | 0.28 | -0.62 | addition |
| CC(=O)N(C=S)C1(O)ONN=C1Cl | 0.77 | -0.16 | addition |
| CC1=N[C@H](S)O[C@@]2(ONN=C2Cl)O1 | 0.94 | 0.09 | [4+2] cycloaddition |
| CC(=O)N(C=S)C1(Cl)NNOC1=O | 1.04 | -0.07 | addition |
| CC1=N[C@H](S)N2NOC(=O)[C@]2(Cl)O1 | 1.13 | -0.06 | [4+2] cycloaddition |